Computed reactions and their energies (gas phase, electronic energies; relative to the pair in contact; products in contact; from a machine-learned potential, ±0.5 kcal/mol)

CN(C)CCCl.[Cl-]

| product | reaction energy (kcal/mol) | kind |
|---|---|---|
| C=CN(C)C.Cl.[Cl-] | +9 | loss of hydrogen chloride |

CC(=O)C(C)Cl.[Cl-]

| product | reaction energy (kcal/mol) | kind |
|---|---|---|
| C=CC(C)=O.Cl.[Cl-] | +1 | loss of hydrogen chloride |

C[C@H](Cl)[C@@H]1CO1.[C-]#N

| product | reaction energy (kcal/mol) | kind |
|---|---|---|
| C[C@H](Cl)[C@@H]([O-])CC#N | -29 |  |

CC(O)Cl.[C-]#N

| product | reaction energy (kcal/mol) | kind |
|---|---|---|
| C#N.CC=O.[Cl-] | -8 | loss of chloride |
| C#N.C=CO.[Cl-] | -1 | loss of chloride |